Calculated reactions, lowest barriers found (electronic energies, gas phase; relative to separate molecules; products apart, ions in contact; closed-shell steps only)

**CC(C)C(=O)/C(N)=C(\Cl)CCl**

| product | barrier (kJ/mol) | reaction energy (kJ/mol) | kind |
|---|---|---|---|
| C=C(Cl)C(=N)C(=O)C(C)C.Cl | 108 ± 3 | 63 ± 3 | loss of hydrogen chloride |
| CC(C)C1(O)N/C1=C(/Cl)CCl | 229 ± 3 | 136 ± 3 |  |
| C=CC.NC(=C=O)C(Cl)CCl | 305 ± 3 | 155 ± 3 | loss of propene |
| CC(C)C(=O)C(N)=C=CCl.Cl | 339 ± 3 | 115 ± 3 | loss of hydrogen chloride |

---

**OC/C=N\OCO**

| product | barrier (kJ/mol) | reaction energy (kJ/mol) | kind |
|---|---|---|---|
| N=CCO.O=CO | 236 ± 9 | -149 ± 2 | loss of formic acid |
| C=O.O=NCCO | 245 ± 2 | 139 ± 2 | loss of formaldehyde |
| OC[C]NOCO | 323 ± 2 | 167 ± 2 | [1,2] hydrogen shift |
| C=C=NOCO.O | 326 ± 2 | 109 ± 2 | loss of water |
| OCONC1CO1 | 327 ± 2 | 87 ± 2 |  |

---

**CCC1CB1S.C[SiH2]CBr**

| product | barrier (kJ/mol) | reaction energy (kJ/mol) | kind |
|---|---|---|---|
| CC[C@H](C)B(S)[C@@H](Br)[SiH2]C | 83 ± 3 | -193 ± 3 |  |

---

**CC(C)(O)OC(=N)CCO**

| product | barrier (kJ/mol) | reaction energy (kJ/mol) | kind |
|---|---|---|---|
| CC(C)=O.NC(=O)CCO | 57 ± 3 | -15 ± 3 | loss of acetone |
| CC(C)=O.N#CCCO.O | 200 ± 3 | 79 ± 3 |  |
| CC(C)=O.N=C(O)CCO | 205 ± 3 | 42 ± 3 | loss of acetone |
| C=C(C)O.NC(=O)CCO | 206 ± 3 | 31 ± 3 |  |
| CC(C)(O)O.N#CCCO | 310 ± 3 | 44 ± 3 |  |

---

**C=CN(C)C(O)Cl**

| product | barrier (kJ/mol) | reaction energy (kJ/mol) | kind |
|---|---|---|---|
| C=CN(C)C=O.Cl | 37 ± 2 | -19 ± 2 | loss of hydrogen chloride |
| C/C=[N+](/C)C=O.[Cl-] | 123 ± 2 | 47 ± 2 | loss of chloride |
| C=CNC.O=CCl | 181 ± 2 | 53 ± 2 |  |
| C=C/N=C\O.CCl | 323 ± 2 | 55 ± 2 | loss of chloromethane |

---

**CO[Si]1(C)CN1.FC1C=C1**

| product | barrier (kJ/mol) | reaction energy (kJ/mol) | kind |
|---|---|---|---|
| CO[Si](C)(F)NCC1C=C1 | 108 ± 3 | -381 ± 3 |  |
| CN[Si@](C)(OC)C1=C[C@H]1F | 177 ± 4 | -222 ± 3 |  |

---

**CC1=C(N)C1**

| product | barrier (kJ/mol) | reaction energy (kJ/mol) | kind |
|---|---|---|---|
| C=C(C)[C]N | 148 ± 1 | 7 ± 1 | ring opening |
| C=C(C)C=N | 305 ± 2 | -143 ± 1 |  |
| C=C1C=C1N.[H][H] | 308 ± 2 | 154 ± 1 | loss of hydrogen |
| CC(C)=C=N | 310 ± 2 | -104 ± 1 |  |
| C=C1CC1=N.[H][H] | 314 ± 2 | 145 ± 1 | loss of hydrogen |
| CC1=CC1=N.[H][H] | 322 ± 1 | 129 ± 2 | loss of hydrogen |
| CC1=CC1N | 342 ± 2 | 13 ± 1 | [1,3] hydrogen shift |

---

**O=C=N[C@@]1(Br)[C@H]2C[C@H]21**

| product | barrier (kJ/mol) | reaction energy (kJ/mol) | kind |
|---|---|---|---|
| O=C(Br)/N=C1/[C@@H]2C[C@H]12 | 136 ± 3 | 38 ± 2 | [1,3] shift of a group |
| O=C1N=C(Br)[C@H]2C[C@@H]12 | 159 ± 2 | -114 ± 2 | [1,3] shift of a group |
| O=C=NC1CC=C1Br | 239 ± 2 | -79 ± 2 |  |
| O=C/N=C(/Br)C1C=C1 | 262 ± 3 | 80 ± 2 |  |
| OC1=N[C@@]2(Br)[C@H]3[C@@H]1[C@H]32 | 368 ± 2 | 36 ± 2 |  |

---

**COC[O+](C)COCC(C)C**

| product | barrier (kJ/mol) | reaction energy (kJ/mol) | kind |
|---|---|---|---|
| C=O.COC[O+](C)CC(C)C | 258 ± 2 | 33 ± 2 | loss of formaldehyde |

---

**C[C@](O)(Br)[C@@](C)(Br)ON**

| product | barrier (kJ/mol) | reaction energy (kJ/mol) | kind |
|---|---|---|---|
| Br.C=C(ON)C(C)(O)Br | 122 ± 3 | 87 ± 3 | loss of hydrogen bromide |
| Br.CC(=O)C(C)(Br)ON | 127 ± 3 | 37 ± 3 | loss of hydrogen bromide |
| Br.C=C(O)C(C)(Br)ON | 152 ± 3 | 86 ± 3 | loss of hydrogen bromide |
| CC(=O)C(C)(O)Br.NBr | 265 ± 9 | -50 ± 3 |  |
| C=C(Br)C(C)(Br)ON.O | 337 ± 3 | 88 ± 3 | loss of water |

---

**CNO[C@H](F)C[C@@H](C)S**

| product | barrier (kJ/mol) | reaction energy (kJ/mol) | kind |
|---|---|---|---|
| C=N.C[C@@H](S)C[C@H](O)F | 248 ± 3 | -65 ± 3 |  |

---

**C/N=C1/CCCC[Si]1(N)Cl**

| product | barrier (kJ/mol) | reaction energy (kJ/mol) | kind |
|---|---|---|---|
| C/N=C1/CCCC=[Si]1N.Cl | 321 ± 3 | 331 ± 3 | loss of hydrogen chloride |
| CCCC/C(=N/C)[Si](=N)Cl | 340 ± 3 | 196 ± 3 |  |
| CN[C@]12CCCC[Si@@]1(Cl)N2 | 360 ± 3 | 134 ± 3 |  |
| C=N/C(CCCC)=[Si](\N)Cl | 397 ± 3 | 196 ± 3 |  |